Addition: 6 computed examples (electronic energies, gas phase; relative to separate molecules; closed-shell steps only; machine-learned potential, ±0.8 kcal/mol)

barrier, reaction energy in kcal/mol
C=CC(=C)C.O=C(F)CC1CCC1 | C=C=C(C)CC(O)(F)CC1CCC1 | 46 | 7
C#N.CC#CCC(=O)F | CC#C/C=C(/F)OC=N | 41 | 14
O=C(O)CCC(=O)F.S | O=C(O)CCC(O)(F)S | 44 | 1
C=CC(=C)OC.CC(C)CC(=O)F | C=C(OC)[C@H](C)C[C@@H](C)CC(=O)F | 96 | -22
CS/C=C(/C)N.NC1NNCS1 | CSC[C@](C)(N)N1CS[C@@H](N)N1 | 45 | -14
C=C(N)C(=O)F.CN(Br)CCl | C=C(N)C(O)(F)CN(Br)CCl | 87 | -2